Isomers by computed energy, kcal/mol (gas phase, electronic energies; best shapes found; machine-learned potential)

| isomer | energy |
|---|---|
| C[C@@]12C[C@@H](C(=O)[C@@H]1C#N)[C@@H]2Cl | 0.0 |
| C=CC(=O)C(C#N)/C(C)=C/Cl | 10.3 ± 0.8 |
| C[C@@]12C[C@@H](C(O)=C1C#N)[C@@H]2Cl | 14.6 ± 0.8 |
| C[C@]1([C@@H](C#N)C=O)C=C[C@@H]1Cl | 21.7 ± 0.8 |
| C=C1C[C@@H](C(=O)C=C=N)[C@@H]1Cl | 29.5 ± 0.8 |

| isomer | energy |
|---|---|
| C[C@@H]1CC(=S)[C@H](N)[C@@]1(N)CBr | 0.0 |
| CC(C/C(S)=C\N)/C(N)=C/Br | 14.2 ± 0.8 |
| C[C@@H](C[C@H]1S[C@H]1N)/C(N)=C/Br | 17.3 ± 0.8 |
| CC(CC(=S)CN)/C(N)=C/Br | 19.5 ± 0.8 |

| isomer | energy |
|---|---|
| CC(C)=C(C#N)C(=O)Cl | 0.0 |
| CC(C)(Cl)C(=C=O)C#N | 10.7 ± 0.6 |
| CC1(Cl)CN[C]C1=C=O | 42.5 ± 0.6 |

| isomer | energy |
|---|---|
| C/[O+]=C\N=C\C(C)Br | 0.0 |
| COC[N+]#CC(C)Br | 8.9 ± 0.6 |
| C[OH+]CN=C=C(C)Br | 39.2 ± 0.6 |

| isomer | energy |
|---|---|
| CP1CC(CBr)=NN1 | 0.0 |
| BrC12CCP(C1)NN2 | 1.4 ± 0.6 |
| CC1(CBr)CP=NN1 | 8.6 ± 0.6 |
| BrCC12CP(C1)NN2 | 16.2 ± 0.6 |
| CC1(CBr)CP=[NH+][N-]1 | 17.9 ± 0.6 |
| C=PNNC(=C)CBr | 32.2 ± 0.6 |
| NNC1(CBr)C=PC1 | 39.8 ± 0.6 |
| C=PC/C(CBr)=[NH+]\[NH-] | 52.3 ± 0.6 |

| isomer | energy |
|---|---|
| O=C1OCOCC1CO | 0.0 |
| C=C(CO)C(=O)OCO | 2.1 ± 0.4 |
| O=COCC(C=O)CO | 3.6 ± 0.4 |
| OCC1=C(O)OCOC1 | 18.5 ± 0.4 |
| O=C=C(CO)COCO | 32.4 ± 0.4 |
| O[C@@]12OCOC[C@H]1CO2 | 40.5 ± 0.4 |

| isomer | energy |
|---|---|
| N#CC1(Cl)OCCO1 | 0.0 |
| O=NC1=C(Cl)OCC1 | 41.5 ± 0.6 |
| ClC1=C=NOCCO1 | 81.4 ± 0.6 |

| isomer | energy |
|---|---|
| CC1=NN(C)C1=O | 0.0 |
| C/N=N/C(C)=C=O | 4.9 ± 0.5 |
| C=C(C=O)/N=N/C | 7.3 ± 0.5 |
| C=NNC(C)=C=O | 13.6 ± 0.5 |
| CN(C)N=C=C=O | 24.7 ± 0.5 |
| C/N=N/C1=C(O)C1 | 49.4 ± 0.5 |

| isomer | energy |
|---|---|
| O=C=C[C@@]1(F)O[C@@H](Br)N=C1O | 0.0 |
| O=C=C=C(F)/C(O)=N\C(O)Br | 27.8 ± 0.8 |
| O=C=NC(Br)OC(F)=C=CO | 30.8 ± 0.8 |
| OC#C[C@@]1(F)O[C@@H](Br)N=C1O | 34.2 ± 0.8 |
| O=C=C1[C@]2(O)N[C@H](Br)O[C@]12F | 40.1 ± 0.8 |
| O[C][C@@]1(Br)[C@]2(O)N=CO[C@]12F | 72.7 ± 0.8 |

| isomer | energy |
|---|---|
| C/C(=C/F)CO | 0.0 |
| C=C(CO)CF | 2.0 ± 0.4 |
| OCC1(F)CC1 | 6.7 ± 0.4 |
| CC1(CF)CO1 | 8.8 ± 0.4 |